Calculated start, saddle point and product (electronic energies, gas phase; from a machine-learned potential, ±0.6 kcal/mol)

CCC(C=N)(CN)N=O → C=N.CC/C(C=N)=N/O

Start (Å)
C -1.08 -0.32 2.21
C -1.19 -0.59 0.71
C -0.21 0.20 -0.17
C -0.46 -0.17 -1.61
N 0.31 -0.97 -2.23
C 1.26 -0.04 0.27
N 2.28 0.57 -0.54
N -0.46 1.64 0.06
O -0.30 2.32 -0.94
H -1.88 -0.83 2.74
H -0.14 -0.68 2.62
H -1.16 0.74 2.42
H -2.21 -0.37 0.38
H -1.02 -1.65 0.51
H -1.36 0.26 -2.05
H -0.05 -1.16 -3.16
H 1.36 0.32 1.29
H 1.41 -1.11 0.27
H 2.22 1.58 -0.54
H 2.20 0.26 -1.50

Saddle point (Å), 29.1 kcal/mol above the start
C -1.20 -0.01 2.16
C -1.30 -0.63 0.77
C -0.62 0.16 -0.31
C -0.54 -0.42 -1.66
N -0.32 -1.67 -1.83
C 1.79 -0.14 0.10
N 2.24 0.98 -0.41
N -0.42 1.46 -0.14
O 0.21 2.04 -1.14
H -1.74 -0.63 2.88
H -0.16 0.06 2.48
H -1.61 0.99 2.17
H -2.35 -0.75 0.50
H -0.88 -1.64 0.76
H -0.71 0.29 -2.48
H -0.37 -1.90 -2.82
H 1.88 -0.33 1.16
H 1.53 -0.96 -0.56
H 2.47 1.69 0.27
H 1.61 1.40 -1.17

Product (Å), -5.3 kcal/mol from the start
C -0.98 -1.20 1.67
C -1.42 -1.39 0.23
C -0.66 -0.56 -0.76
C -0.94 -0.74 -2.20
N -1.80 -1.61 -2.56
C 2.13 2.03 1.69
N 2.36 2.45 0.51
N 0.20 0.29 -0.32
O 0.84 1.01 -1.32
H -1.58 -1.83 2.33
H 0.07 -1.48 1.80
H -1.08 -0.17 1.99
H -2.48 -1.15 0.12
H -1.34 -2.43 -0.07
H -0.39 -0.10 -2.88
H -1.89 -1.61 -3.58
H 2.59 2.45 2.58
H 1.43 1.21 1.81
H 3.02 3.22 0.51
H 1.43 1.59 -0.80

Bond lengths, start to saddle to product (Å; atoms in order): C3–C6 1.55, 2.45, 4.53; N7–H20 1.01, 1.08, 1.83; O9–H20 3.29, 1.54, 0.98